Calculated reactions, lowest barriers found (electronic energies, gas phase; products apart; closed-shell steps only; machine-learned potential)

Start: C/C=C(\C(=N)O)C(C)(N)S
- CC[C@]1(C(N)=O)S[C@]1(C)N: Ea = 35.6 ± 0.7 kcal/mol, reaction energy -22.0 ± 0.7 kcal/mol
- C=C/C(=C(\N)O)C(C)(N)S: Ea = 39.6 ± 0.7 kcal/mol, reaction energy +5.3 ± 0.7 kcal/mol  ([1,5] hydrogen shift)
- C/C=C(\C#N)C(C)(N)S.O: Ea = 63.4 ± 0.7 kcal/mol, reaction energy +6.2 ± 0.7 kcal/mol  (loss of water)
Start: C/C(C=S)=C\C1CC1
- C/C(=C/S)[C@@H]1[C@H]2C[C@H]21: Ea = 52.5 ± 0.6 kcal/mol, reaction energy +25.8 ± 0.6 kcal/mol
- C/C=C/C=C(\C)C=S: Ea = 55.8 ± 2.1 kcal/mol, reaction energy -11.2 ± 0.6 kcal/mol
- CCC=C=C(C)C=S: Ea = 57.6 ± 2.1 kcal/mol, reaction energy +5.3 ± 0.6 kcal/mol
- C=C(C=S)/C=C/CC: Ea = 67.0 ± 0.6 kcal/mol, reaction energy -3.1 ± 0.6 kcal/mol
Start: C=CC(O)(C#N)SCC
- C/C=C(/O)C#N.CC=S: Ea = 37.6 ± 0.6 kcal/mol, reaction energy +13.9 ± 0.6 kcal/mol
- C=CC(=O)C#N.CCS: Ea = 44.4 ± 0.6 kcal/mol, reaction energy +10.1 ± 0.6 kcal/mol
- C#N.C=CC(=O)SCC: Ea = 59.0 ± 0.6 kcal/mol, reaction energy +1.6 ± 0.6 kcal/mol  (loss of hydrogen cyanide)
- C=CC(=O)SCC.[C-]#[NH+]: Ea = 81.9 ± 0.6 kcal/mol, reaction energy +16.8 ± 0.6 kcal/mol
- C#C.CCSC(O)=C=N: Ea = 83.9 ± 0.6 kcal/mol, reaction energy +65.0 ± 0.6 kcal/mol  (loss of acetylene)
- C=C.CCSC(=O)C#N: Ea = 85.5 ± 0.6 kcal/mol, reaction energy +8.7 ± 0.6 kcal/mol  (loss of ethylene)
Start: CCC1(C)CC(C)(C)O1
- C=C(C)CC.CC(C)=O: Ea = 59.3 ± 0.4 kcal/mol, reaction energy +8.0 ± 0.4 kcal/mol  (retro-[2+2] cycloaddition)
- C=C(C)C.CCC(C)=O: Ea = 59.8 ± 0.4 kcal/mol, reaction energy +7.3 ± 0.4 kcal/mol  (retro-[2+2] cycloaddition)
- C=C(CC)CC(C)(C)O: Ea = 61.0 ± 0.4 kcal/mol, reaction energy -1.1 ± 0.4 kcal/mol
- C/C=C(\C)CC(C)(C)O: Ea = 62.0 ± 0.4 kcal/mol, reaction energy -2.6 ± 0.4 kcal/mol
- C=C(C)CC(C)(O)CC: Ea = 62.2 ± 0.4 kcal/mol, reaction energy -0.4 ± 0.4 kcal/mol
- CCC(C)(O)C=C(C)C: Ea = 101.1 ± 0.4 kcal/mol, reaction energy -0.6 ± 0.4 kcal/mol
- CC/C(C)=C\C(C)(C)O: Ea = 101.6 ± 0.4 kcal/mol, reaction energy +0.7 ± 0.4 kcal/mol